Calculated barriers (gas phase, no zero-point energy; relative to separate molecules)

C1=CCC=C1.CC(=O)NCS

| product | barrier (eV) |
|---|---|
| CC(=O)N(CS)C1C=CCC1 | 2.38 ± 0.03 |

C1=CCC=C1.CSCS

| product | barrier (eV) |
|---|---|
| CSCSC1C=CCC1 | 1.26 ± 0.03 |
| CSCSC1CC=CC1 | 2.04 ± 0.03 |
| SCSCC1C=CCC1 | 2.32 ± 0.09 |

C1=CCC=C1.[SiH3]CS

| product | barrier (eV) |
|---|---|
| [SiH3]CSC1C=CCC1 | 1.21 ± 0.02 |
| SC[SiH2]C1C=CCC1 | 1.22 ± 0.03 |
| [SiH3]CSC1CC=CC1 | 1.96 ± 0.03 |

C1=CCC=C1.OCCCS

| product | barrier (eV) |
|---|---|
| OCC[C@@H](S)[C@@H]1C=CCC1 | 2.15 ± 0.09 |
| OCCC(S)C1CC=CC1 | 3.80 ± 0.04 |

C1=CCC=C1.SCc1ccncc1

| product | barrier (eV) |
|---|---|
| SCC1=C[C@@H]2N=C[C@H]1[C@@H]1CC=C[C@@H]12 | 1.22 ± 0.04 |
| SCC1=CC=N[C@@H]2[C@H]1[C@@H]1C=C[C@H]2C1 | 1.27 ± 0.04 |
| SC[C@@]12C=CN=C[C@@H]1[C@H]1C=C[C@@H]2C1 | 1.35 ± 0.04 |
| SCC1=CC=N[C@@H]2[C@H]1[C@H]1C=C[C@@H]2C1 | 1.35 ± 0.04 |
| C1=CC(SCc2ccncc2)CC1 | 1.62 ± 0.04 |
| S/C=C1\C=CN=CC1C1CC=CC1 | 1.93 ± 0.04 |
| SCc1ccncc1C1C=CCC1 | 2.08 ± 0.04 |

C1=CCC=C1.CS

| product | barrier (eV) |
|---|---|
| CSC1C=CCC1 | 1.27 ± 0.02 |
| CSC1CC=CC1 | 2.23 ± 0.02 |
| SCC1C=CCC1 | 2.37 ± 0.02 |

C1=CCC=C1.COCCS

| product | barrier (eV) |
|---|---|
| COCCSC1C=CCC1 | 1.42 ± 0.03 |
| COC[C@@H](S)[C@@H]1C=CCC1 | 2.34 ± 0.03 |
| SCCOCC1C=CCC1 | 2.54 ± 0.03 |
| COC(CS)C1CC=CC1 | 3.76 ± 0.03 |

C1=CCC=C1.SCC1CCC1

| product | barrier (eV) |
|---|---|
| C1=CC(SCC2CCC2)CC1 | 1.40 ± 0.03 |
| SC[C@H]1C[C@@H]([C@@H]2C=CCC2)C1 | 2.45 ± 0.03 |
| SC[C@@H]1CC[C@H]1[C@@H]1C=CCC1 | 2.46 ± 0.03 |